Computed reactions and their energies (electronic energies, gas phase; products apart; from a machine-learned potential, ±0.8 kcal/mol)

CC(/C=[C:2](\Br)OCN(C)O)=[CH2:1] → CC1=C[C:2](Br)(OCN(C)O)[CH2:1]1 (ring closure (ring of 4)): formed C1–C2; ΔE 1 kcal/mol

C=C(C)/C=C(\Br)O[CH2:1][N:2](C)[OH:3] → C=C(C)/C=C(\Br)O/[CH:1]=[N:2]/C.[OH2:3] (loss of water): broken C1–H4, N2–O3; formed O3–H4; ΔE -29 kcal/mol

C=C(C)/C=C(\Br)O[CH2:1][N:2](C)[OH:3] → C=C(C)/C=C(\Br)O/[CH:1]=[N:2]\C.[OH2:3] (loss of water): broken C1–H4, N2–O3; formed O3–H4; ΔE -24 kcal/mol

CC(/C=[C:2](\Br)O[CH2:3]N(C)O)=[CH2:1] → CC(=C[C@:2]1(Br)O[C@@H:3]1N(C)O)[CH3:1] (rearrangement): broken C3–H4; formed C1–H4, C2–C3; ΔE 0 kcal/mol